Computed activation energies (electronic energies, gas phase; relative to separate molecules; machine-learned potential, ±0.8 kcal/mol)

reaction, barrier (kcal/mol)
[SiH3]C1CS1.c1c[nH]cn1 -> C1=NCN[C@@H]1[SiH2][C@H]1CS1 | 40.6
[SiH3]C1CS1.c1c[nH]cn1 -> C1=NCN[C@@H]1[SiH2][C@@H]1CS1 | 42.6
[SiH3]C1CS1.c1c[nH]cn1 -> C1=N[C@@H]([SiH2][C@H]2CS2)NC1 | 43.3
[SiH3]C1CS1.c1c[nH]cn1 -> [SiH3][C@@H]1C[C@@H]2N=C[C@@H](N2)S1 | 55.3
[SiH3]C1CS1.c1c[nH]cn1 -> [SiH3][C@@]1([C@@H]2N=CCN2)CS1 | 63.6
[SiH3]C1CS1.c1c[nH]cn1 -> [SiH3][C@@]1([C@H]2C=NCN2)CS1 | 64.8
[SiH3]C1CS1.c1c[nH]cn1 -> [SiH3][C@@H]1S[C@@H]1[C@@H]1N=CCN1 | 66.9
[SiH3]C1CS1.c1c[nH]cn1 -> [SiH3][C@@H]1S[C@@H]1[C@H]1N=CCN1 | 67.5
NC(=O)C1CS1.c1c[nH]cn1 -> N[C@@](O)([C@@H]1CS1)n1ccnc1 | 40.8
NC(=O)C1CS1.c1c[nH]cn1 -> N[C@@]1([C@@H]2CS2)O[C@@H]2N=C[C@H]1N2 | 43.4
NC(=O)C1CS1.c1c[nH]cn1 -> NC(=O)[C@@]1([C@H]2N=CCN2)CS1 | 57.3
NC(=O)C1CS1.c1c[nH]cn1 -> NC(=O)[C@@H]1S[C@@H]1[C@H]1N=CCN1 | 66.1
FC(F)(F)c1ccc(C2CS2)cc1.c1c[nH]cn1 -> FC(F)(F)C1=C[C@@H]2C([C@@H]3CS3)=C[C@H]1[C@H]1N=CN[C@H]12 | 42.5
C#CCC1CS1.c1c[nH]cn1 -> C(=C[C@@H]1CNC=N1)=C[C@@H]1CS1 | 41.2
C#CCC1CS1.c1c[nH]cn1 -> C=C(C[C@@H]1CS1)[C@H]1C=NC=N1 | 49.7
C#CCC1CS1.c1c[nH]cn1 -> C1=NC=N[C@@H]1/C=C/C[C@@H]1CS1 | 52.6
C#CCC1CS1.c1c[nH]cn1 -> C1=NC=N[C@@H]1/C=C/C[C@H]1CS1 | 52.9
C#CCC1CS1.c1c[nH]cn1 -> C#C[C@H]([C@@H]1CS1)[C@H]1N=CCN1 | 65.5
C#CCC1CS1.c1c[nH]cn1 -> C#CC[C@@H]1S[C@@H]1[C@@H]1N=CCN1 | 67.8
C#CCC1CS1.c1c[nH]cn1 -> C#CC[C@@H]1S[C@@H]1[C@H]1C=NCN1 | 68.5
C#CCC1CS1.c1c[nH]cn1 -> C(=C\n1ccnc1)/CC1CS1 | 72.3